Isomers, calculated energies in kcal/mol (gas phase, no zero-point energy; best shapes found; ±0.6 kcal/mol)

CC[C@@]1(NC)S[C@]1(C)F  0.0
CC/C(NC)=C(/F)SC  8.3
CNC1(C(F)SC)CC1  20.3
C/C=C(\[NH2+]C)[C-](F)SC  61.8

N[C@@H](C=O)[C@H](O)S  0.0
N/C(=C/O)C(O)S  8.2
N[C@H]1[C@H](O)O[C@@H]1S  12.4

C=C[C@@H]1OCN[C@@H]1C  0.0
C=C=CC(C)NCO  21.1
C#C[CH-]C(C)[NH2+]CO  68.0

C[C@H]1C[C@@](C)(O)[C@@H]2CCP[C@@H]21  0.0
CC1=C[C@@H](CCP)[C@](C)(O)C1  17.9
CC(=O)C(C=C(C)C)CCP  22.0
CC(=O)CC(C)/C=C\CCP  26.6